Calculated reaction energies (gas phase, no zero-point energy; products apart; ±0.02 eV)

**C=C(BS)C(Br)CC**

| product | reaction energy (eV) | kind |
|---|---|---|
| CC[C@H](Br)[C@]1(C)BS1 | 0.28 |  |
| Br.C=C(BS)/C=C/C | 0.78 | loss of hydrogen bromide |
| C/C(BS)=C\Br.C=C | 1.18 | loss of ethylene |
| C/C(BS)=C/Br.C=C | 1.28 | loss of ethylene |
| C=CC(Br)CCBS | 0.16 |  |
| SB[C@H]1CCC[C@@H]1Br | -0.49 |  |